Calculated barriers (gas phase, electronic energies; relative to separate molecules; closed-shell steps only)

C=C=C1CC[S:1][C:2]1(C)[NH2:3] → C=C=C(CC[SH:1])[C:2](C)=[NH:3] (rearrangement): broken S1–C2, N3–H4; formed S1–H4; activation energy 156 ± 3 kJ/mol

C[C:3]1([NH2:4])SCC[C:2]1=C=[CH2:1] → C[C:3](SCC[C:2]#C[CH3:1])=[NH:4] (rearrangement): broken C2–C3, N4–H5; formed C1–H5; activation energy 197 ± 3 kJ/mol

N[C:3]1([CH3:4])SCC[C:2]1=C=[CH2:1] → N[C:3](SCC[C:2]#C[CH3:1])=[CH2:4] (rearrangement): broken C2–C3, C4–H5; formed C1–H5; activation energy 238 ± 3 kJ/mol

C=[C:1]=C1C[CH2:2][S:3][C:4]1(C)N → C=[CH:1]/C(C[CH:2]=[S:3])=[C:4](/C)N (rearrangement): broken C2–H5, S3–C4; formed C1–H5; activation energy 244 ± 9 kJ/mol

C=C=[C:1]1CCS[C:2]1(C)[NH2:3] → C=C=[CH:1]CCS[C:2](C)=[NH:3] (rearrangement): broken C1–C2, N3–H4; formed C1–H4; activation energy 384 ± 3 kJ/mol

* * *

C/N=C(\C)[C:1](CCBr)([CH3:2])[F:3] → C/N=C(\C)[C:1](CCBr)=[CH2:2].[FH:3] (loss of hydrogen fluoride): broken C1–F3, C2–H4; formed F3–H4; activation energy 246 ± 3 kJ/mol

C/C(C(C)(F)[CH2:2][CH2:3][Br:4])=[N:1]\C → C/C(C(C)(F)[CH:2]=[CH2:3])=[NH+:1]\C.[Br-:4] (loss of bromide): broken C2–H5, C3–Br4; formed N1–H5; activation energy 250 ± 3 kJ/mol

C/N=C(\C)C(C)(F)[CH2:1][CH2:2][Br:3] → C/N=C(\C)C(C)(F)[CH:1]=[CH2:2].[BrH:3] (loss of hydrogen bromide): broken C1–H4, C2–Br3; formed Br3–H4; activation energy 269 ± 3 kJ/mol

* * *

C=C1[C@H](C)C[O:1][CH2:2][C@@H:3]1S → C=C(C(C)C[OH:1])[C:3](S)=[CH2:2] (rearrangement): broken O1–C2, C3–H4; formed O1–H4; activation energy 321 ± 3 kJ/mol

C=C1[C@@H](S)C[O:3][CH2:2][C@H:1]1C → C=C(C(S)C[OH:3])[C:1](C)=[CH2:2] (rearrangement): broken C1–H4, C2–O3; formed O3–H4; activation energy 345 ± 3 kJ/mol

C=C1[C@H](S)[CH2:3][O:2][CH2:1][C@@H]1C → C=C(C(C)[CH3:1])C(S)[CH:3]=[O:2] (rearrangement): broken C1–O2, C3–H4; formed C1–H4; activation energy 409 ± 9 kJ/mol

C=C1[C@H](C)CO[CH2:1][C@@H:2]1[SH:3] → C=C(C(C)CO[CH3:1])[CH:2]=[S:3] (rearrangement): broken C1–C2, S3–H4; formed C1–H4; activation energy 426 ± 3 kJ/mol

* * *

NC[C@@:1]1(N)C(=O)[C@H:2]1[O:3][Cl:4] → NC[C:1](N)(C(=O)[CH:2]=[O:3])[Cl:4] (rearrangement): broken C1–C2, O3–Cl4; formed C1–Cl4; activation energy 29 ± 3 kJ/mol

NC[C@@:1]1(N)[C:2](=O)[C@H:3]1[O:4][Cl:5] → NC[C:1](N)=[C:2]=O.[CH:3](=[O:4])[Cl:5] (fragmentation): broken C1–C3, C2–C3, O4–Cl5; formed C3–Cl5; activation energy 49 ± 3 kJ/mol

NC[C@@]1(N)[C:1](=O)[C@H:2]1[O:3][Cl:4] → NCC(N)([C:1](=O)[Cl:4])[CH:2]=[O:3] (rearrangement): broken C1–C2, O3–Cl4; formed C1–Cl4; activation energy 55 ± 3 kJ/mol

* * *

CNN=[C:3]=C=[NH:4].ClC[C:1]1=[N:2]C1 → CN/N=[C:3](\C#[N:4])[N:2]1C[CH:1]1CCl (addition): broken N4–H5; formed C1–H5, N2–C3; activation energy 61 ± 3 kJ/mol

* * *

CC(=N/[NH2:2])/C(O)=[CH:1]\C → C/C(N=[NH:2])=C(\O)[CH2:1]C ([1,5] hydrogen shift): broken N2–H3; formed C1–H3; activation energy 124 ± 2 kJ/mol

C/[CH:1]=C([OH:2])\[C:3](C)=N/[NH2:4] → C[CH2:1]C(=[O:2])[CH:3](C)N=[NH:4] (rearrangement): broken O2–H5, N4–H6; formed C1–H6, C3–H5; activation energy 273 ± 2 kJ/mol

* * *

C/[C:3](S)=[N:4]\N.Oc1cc([CH3:1])[cH:2]o1 → C[C@@:3](S)([C@@H:2]1OC(O)=CC1=[CH2:1])[NH:4]N (addition): broken C1–H5; formed C2–C3, H5–N4; activation energy 157 ± 4 kJ/mol

C[c:1]1cc(O)o[cH:2]1.N/[N:4]=C(/S)[CH3:3] → C[C:1]1([N:4](N)C(S)=[CH2:3])C=C(O)O[CH2:2]1 (addition): broken C3–H5; formed C1–N4, C2–H5; activation energy 191 ± 4 kJ/mol

* * *

CC1=[C:1]([F:2])[CH:3](C(C)C)NC1 → CC1=[CH:1][C:3](C(C)C)([F:2])NC1 (rearrangement): broken C1–F2, C3–H4; formed C1–H4, F2–C3; activation energy 305 ± 3 kJ/mol

CC1=C(F)C(C(C)C)[NH:1][CH2:2]1 → CC1=C(F)C(C(C)C)[NH2+:1][CH-:2]1 ([1,2] hydrogen shift): broken C2–H3; formed N1–H3; activation energy 320 ± 3 kJ/mol

CC1=[C:1](F)[CH:2](C(C)C)[NH:3]C1 → C/C(C/[N:3]=[CH:2]/C(C)C)=[CH:1]\F (rearrangement): broken C1–C2, N3–H4; formed C1–H4; activation energy 332 ± 3 kJ/mol

CC1=[C:1](F)[CH:2](C(C)C)[NH:3]C1 → C/C(C/[N:3]=[CH:2]\C(C)C)=[CH:1]\F (rearrangement): broken C1–C2, N3–H4; formed C1–H4; activation energy 345 ± 3 kJ/mol